Reactions found by calculation (gas phase, no zero-point energy; reactants and products apart)

N/C([SH:3])=[CH:4]/CF.N=C(Cl)O[C:2]#[N:1]>>N=C(Cl)O[C:2](=[NH:1])[CH:4](CF)C(N)=[S:3]
broken S3-H5; formed N1-H5, C2-C4
reaction energy -188 ± 4 kJ/mol   activation energy 46 ± 4 kJ/mol

FC/[CH:4]=C(\S)[NH2:3].N#CO[C:1](Cl)=[NH:2]>>N#CO[C@@:1](Cl)([NH2:2])[C@H:4](CF)C(S)=[NH:3]
broken N3-H5; formed C1-C4, N2-H5
reaction energy -119 ± 4 kJ/mol   activation energy 87 ± 4 kJ/mol

FC/[CH:4]=C(\S)[NH2:3].N=C(Cl)O[C:2]#[N:1]>>N=C(Cl)O[C:2](=[NH:1])[CH:4](CF)C(S)=[NH:3]
broken N3-H5; formed N1-H5, C2-C4
reaction energy -137 ± 4 kJ/mol   activation energy 87 ± 4 kJ/mol

* * *

CCC(C(O)O)[N:1]([OH:2])[SH:3]>>CCC(C(O)O)[N:1]=[S:3].[OH2:2]
broken N1-O2, S3-H4; formed O2-H4
reaction energy -48 ± 9 kJ/mol   activation energy 169 ± 3 kJ/mol

CCC(N(O)S)[CH:1]([OH:2])[OH:3]>>CCC(N(O)S)[CH:1]=[O:3].[OH2:2]
broken C1-O2, O3-H4; formed O2-H4
reaction energy +42 ± 3 kJ/mol   activation energy 211 ± 3 kJ/mol

CC[CH:1](C(O)O)[N:2](O)[SH:3]>>CC/[C:1](C(O)O)=[N:2]/O.[SH2:3]
broken C1-H4, N2-S3; formed S3-H4
reaction energy -22 ± 3 kJ/mol   activation energy 213 ± 9 kJ/mol

CCC(C(O)O)[N:1]([OH:2])[SH:3]>>CCC(C(O)O)[N:1]=[O:2].[SH2:3]
broken N1-S3, O2-H4; formed S3-H4
reaction energy +51 ± 3 kJ/mol   activation energy 220 ± 9 kJ/mol

* * *

C[CH:1]1CN=CC1=[S:2]>>C[C:1]1=C([SH:2])C=NC1
broken C1-H3; formed S2-H3
reaction energy -5 ± 2 kJ/mol   activation energy 218 ± 2 kJ/mol

C[CH:1]1C(=[S:3])C=N[CH2:2]1>>C[CH:1]1/C(=C\N=[CH2:2])[S:3]1
broken C1-C2; formed C1-S3
reaction energy +121 ± 2 kJ/mol   activation energy 246 ± 2 kJ/mol

CC1C(=S)C=[N:2][CH2:1]1>>CC1C([S-])=C[NH+:2]=[CH:1]1
broken C1-H3; formed N2-H3
reaction energy +68 ± 2 kJ/mol   activation energy 261 ± 2 kJ/mol

CC1C(=[S:2])C=N[CH2:1]1>>CC1C([SH:2])=CN=[CH:1]1
broken C1-H3; formed S2-H3
reaction energy +16 ± 2 kJ/mol   activation energy 312 ± 2 kJ/mol

CC1CN=[CH:1]C1=[S:2]>>CC1CN=[C:1]=C1[SH:2]
broken C1-H3; formed S2-H3
reaction energy +282 ± 9 kJ/mol   activation energy 326 ± 9 kJ/mol

C[CH:1]1[CH2:2]N=C[C:3]1=S>>C[CH2:1]/[CH:2]=N\C=[C:3]=S
broken C1-C3, C2-H4; formed C1-H4
reaction energy +121 ± 2 kJ/mol   activation energy 432 ± 2 kJ/mol

* * *

Br[CH:2]=C=C=CN[OH:1]>>Br[CH2:2]C#C/C=[NH+]\[O-:1]
broken O1-H3; formed C2-H3
reaction energy -50 ± 2 kJ/mol   activation energy 145 ± 2 kJ/mol

O[NH:1]C=[C:2]=C=CBr>>O/[N:1]=C/[CH:2]=C=CBr
broken N1-H3; formed C2-H3
reaction energy -95 ± 2 kJ/mol   activation energy 195 ± 2 kJ/mol

Br[CH:5]=[C:4]=[C:3]=C[NH:2][OH:1]>>Br[CH:5]1[C:3](C=[NH:2])=[C:4]1[OH:1]
broken O1-N2; formed O1-C4, C3-C5
reaction energy -149 ± 2 kJ/mol   activation energy 253 ± 9 kJ/mol

BrC=C=C=[CH:3][NH:2][OH:1]>>BrC=C=C=[C:3]=[NH:2].[OH2:1]
broken O1-N2, C3-H4; formed O1-H4
reaction energy -84 ± 2 kJ/mol   activation energy 291 ± 2 kJ/mol